Loss of ethane, calculated reaction energy (gas phase, no zero-point energy; products apart; closed-shell steps only; ±0.6 kcal/mol)

(reaction energy; kcal/mol)
CCCC(N)(CC)OCl>>CC.CCCC(=N)OCl  15
CCC(=O)CC(C)[SiH3]>>CC.CC([SiH3])C=C=O  29
CC[C@@](S)(OC)[C@H](C)N>>CC.COC(=S)C(C)N  6
CC[C@@]1([C@@H](C)Br)NCCO1>>CC.CC(Br)C1=NCCO1  8
CC[Si@@](C)(N)[C@@H](C)Cl>>CC.CC(Cl)[Si](C)=N  51
CCC(=S)C(=C=N)C(C)CC>>C/C=C(\C#N)C(=S)CC.CC  1
CC[SiH](/C=C(/C)N)ON>>CC.CC(=N)/C=[SiH]\ON  51
CCS/C=C(\C)PC>>C=C(C=S)PC.CC  22
CC[C@@](C)(O)[C@](C)(F)Br>>CC.CC(=O)C(C)(F)Br  13
CC[C@@](N)(O)[C@@H](C)N>>CC.CC(N)C(N)=O  -4